Loss of methane, calculated (gas phase, electronic energies; closed-shell steps only; from a machine-learned potential)

(barrier; kJ/mol)
CC1CNC=C1NO | C.ONC1=CCN=C1 | 330 ± 2
COCC(C)PN | C.COC/C=P/N | 381 ± 9
C=NCC1(C)CCN1 | C.C=NCC1=NCC1 | 369 ± 9
CO[C@@H](Cl)[C@@](C)(C#CN)CN | C.CC(C#CN)(CN)C(=O)Cl | 359 ± 9
CC/C(C)=C(/CC)CO | C.C=C(CC)C(=C)CO | 334 ± 8
C[Si](C)(C)/C=C/B(O)O | C.C[Si]1(C)C=C1B(O)O | 415 ± 3
CC(C)NCC(=O)O | C.C/C=N/CC(=O)O | 363 ± 9
CS/C(F)=C\NO | C.O/N=C/C(F)=S | 235 ± 2
CCB(C)CC | C.CCB1CC1 | 239 ± 2
CP(C)NCC(=O)O | C.C/P=N\CC(=O)O | 379 ± 2
CC(/C=N\O)CS | C.O=N/C=C\CS | 334 ± 2
CS/C=C\C(C)C | C.CC(C)=CC=S | 290 ± 2
C[Si](C)(C)NCC(=O)O | C.C[Si]1(C)NCC(=O)O1 | 250 ± 3
CC(=O)CCOS(C)(=O)=O | C.CS(=O)(=O)OCC=C=O | 392 ± 3
C/C(S)=C1\CCCC1C | C.CC1CCCC1=C=S | 417 ± 3
C/C(CN)=N\C(C)CBr | C.C=C(CN)/N=C\CBr | 361 ± 3
CP(CO)CO | C.O=CPCO | 347 ± 2